[R]C#C with hydrogen bromide (addition): computed barriers for 6 substituents R (electronic energies, gas phase; relative to separate molecules; lowest routes found)

R = chloromethyl: Br.C#CCCl → ClC/C=C/Br

| R | barrier (kcal/mol) | reaction energy (kcal/mol) |
|---|---|---|
| H | 42.0 ± 0.3 | -32.5 ± 0.3 |
| acetyl | 42.0 ± 0.4 | -35.1 ± 0.5 |
| acetamido | 44.0 ± 0.5 | -36.5 ± 0.5 |
| chloromethyl | 42.4 ± 0.3 | -33.1 ± 0.4 |
| silyl | 40.1 ± 0.3 | -25.4 ± 0.3 |
| benzyl | 42.1 ± 0.7 | -31.5 ± 0.7 |